Calculated reactions (gas phase, no zero-point energy; closed-shell steps only)

C=N[C@H:1]1C[C@:2]1([C@H](C)CC)[CH:3]=S>>C=N[CH2:1]C[C:2](C(C)CC)=[C:3]=S
broken C1–C2, C3–H4; formed C1–H4
barrier 189 ± 9 kJ/mol

CC[C@@H](C)[C@@:4]1(C=S)[C@@H:2](N=[CH2:1])[CH2:3]1>>CCC(C)/[C:4](C=S)=[CH:3]\[CH:2]=N/[CH3:1]
broken C2–C4, C3–H5; formed C1–H5
barrier 189 ± 9 kJ/mol

C=N[C@H]1C[C@@:1]1(C=[S:2])[C@H:3](C)[CH2:4]C>>C/[CH:3]=[CH:4]\C.C=NC1C/[C:1]1=C/[SH:2]
broken C1–C3, C4–H5; formed S2–H5
barrier 253 ± 3 kJ/mol

CC[C@@H](C)[C@:3]1([CH:4]=S)C[C@@H:2]1N=[CH2:1]>>CCC(C)[C:3](C/[CH:2]=N/[CH3:1])=[C:4]=S
broken C2–C3, C4–H5; formed C1–H5
barrier 284 ± 3 kJ/mol

C=N[C@H]1[CH2:1][C@:2]1([C@H](C)CC)[CH:3]=S>>C=N[C@@H]([CH3:1])[C:2]([C@H](C)CC)=[C:3]=S
broken C1–C2, C3–H4; formed C1–H4
barrier 442 ± 4 kJ/mol

* * *

CC(C)[C:1](C)(C(C)C)[CH2:2][SH:3]>>CC(C)[CH:1](C)C(C)C.[CH2:2]=[S:3]
broken C1–C2, S3–H4; formed C1–H4
barrier 318 ± 3 kJ/mol

CC(C)[C:1](C)([CH2:2][SH:3])[CH:4](C)C>>CC(C)[C:1](C)=[C:4](C)C.[CH3:2][SH:3]
broken C1–C2, S3–H5, C4–H6; formed C2–H5, S3–H6
barrier 361 ± 3 kJ/mol

CC(C)[C:2](C)([CH:1](C)C)[CH2:3]S>>CC(C)/[C:2](C)=[CH:3]/S.C[CH2:1]C
broken C1–C2, C3–H4; formed C1–H4
barrier 430 ± 3 kJ/mol